Computed barriers and reaction energies (gas phase, electronic energies; products in contact; machine-learned potential, ±0.02 eV)

reactant: C/C(=[NH+]/[CH2:2]/[CH:1]=[N:3]\[OH:4])[OH:5]
product: CC([NH+]=[CH2:2])=[O:5].[CH:1]#[N:3].[OH2:4]
bonds: broken C1-C2, N3-O4, O5-H6; formed O4-H6
reaction energy: -0.33 eV
barrier: 1.80 eV

reactant: C/C(=[NH+]/C/[CH:1]=[N:2]\[OH:3])[OH:4]
product: CC1=[NH+]C[C:1](=[NH:2])[O:4]1.[OH2:3]
bonds: broken C1-H5, N2-O3, O4-H6; formed C1-O4, N2-H5, O3-H6
reaction energy: -1.43 eV
barrier: 1.89 eV

reactant: C/C(O)=[NH+]/C/C=[N:1]\[OH:2]
product: C/C(O)=[NH+]/C/C=[NH+:1]\[O-:2]
bonds: broken O2-H3; formed N1-H3
reaction energy: +0.07 eV
barrier: 2.24 eV